Isomers by computed energy, kJ/mol (gas phase, no zero-point energy; best shapes found)

| isomer | energy |
|---|---|
| CC1(S)COC1=O | 0 |
| CC1(CO)SC1=O | 43 ± 2 |
| C=C(O)C(=S)CO | 52 ± 2 |
| O=C1CC1(S)CO | 151 ± 2 |

---

| isomer | energy |
|---|---|
| C=C1OCOC1F | 0 |
| F[C@@]12C[C@@H]1OCO2 | 91 ± 2 |
| OCOC1(F)C=C1 | 169 ± 2 |
| [CH2-]/[O+]=C/CC(=O)F | 183 ± 2 |
| OCOC1C=C1F | 220 ± 2 |
| CC1O[CH-][O+]=C1F | 225 ± 9 |

---

| isomer | energy |
|---|---|
| C/C(O)=C/C(=O)COCF | 0 |
| CC(=O)CC(=O)COCF | 14 ± 3 |
| CC(=O)/C=C(/O)COCF | 43 ± 3 |
| C=C(O)CC(=O)COCF | 60 ± 3 |
| CC(=O)C/C(O)=C\OCF | 65 ± 3 |
| CC1(O)C/C(=C/OCF)O1 | 129 ± 3 |

---

| isomer | energy |
|---|---|
| C/C=N/CC(C)=O | 0 |
| C/C=N/CCC=O | 21 ± 2 |
| C=NC(C)CC=O | 34 ± 2 |
| C/C=N/C=C/CO | 59 ± 2 |
| C/C=N/C=C\CO | 59 ± 2 |
| C/C=N/CC1CO1 | 117 ± 2 |
| C=CNCC1CO1 | 133 ± 2 |

---

| isomer | energy |
|---|---|
| C=C/N=C(N)/C=C(\C)C(=C)C | 0 |
| C=C(C)/C(C)=C/C(=N)/N=C\C | 5 ± 3 |
| C=C/N=C1\NC1C(C)=C(C)C | 132 ± 3 |

---

| isomer | energy |
|---|---|
| CCC(=O)C(F)S | 0 |
| CC[C@@]1(O)S[C@@H]1F | 28 ± 2 |
| CC[C@@]1(O)S[C@H]1F | 33 ± 2 |
| CC/C(O)=C(\F)S | 34 ± 2 |

---

| isomer | energy |
|---|---|
| C=C1N=C(O)C(=C)C1OC | 0 |
| C#CC(=O)N/C(C)=C/OC | 99 ± 3 |
| C#C/C(O)=N\C(C)=C\OC | 149 ± 3 |
| COC1C=C=C(O)N=C1C | 193 ± 3 |
| CC=C=C(O)N=C=COC | 244 ± 3 |

---

| isomer | energy |
|---|---|
| C=N[C@]1(ONC)O[C@@H]1N | 0 |
| CNO/C(=C\N)CN=O | 119 ± 3 |
| CNOC1(C=N)CN1O | 144 ± 3 |
| CNO[C@@]12CN1O[C@@H]2N | 154 ± 3 |

---

| isomer | energy |
|---|---|
| N=C(Br)C1=CCCC1 | 0 |
| C=C/C(=C\C)C(=N)Br | 81 ± 2 |
| BrC1=NC12CCCC2 | 128 ± 2 |

---

| isomer | energy |
|---|---|
| O=C(F)C1=CC(Br)CCO1 | 0 |
| O=C(F)C1(Br)C=CCCO1 | 26 ± 3 |
| C=C/C=C\C(O)(Br)C(=O)F | 77 ± 3 |
| O[C@@]1(F)[C@H]2C=CCO[C@]21Br | 174 ± 3 |